Calculated reaction energies (gas phase, no zero-point energy; relative to the pair in contact; products in contact)

reactant: O.[N-]=C=NCc1ccco1
product: N#CNCC1(O)C=C[CH-]O1
reaction energy: 155 ± 3 kJ/mol

---

reactant: F.[O-]C1CO1
product: O=CCO.[F-]
reaction energy: -63 ± 1 kJ/mol

reactant: F.[O-]C1CO1
product: [O-]C(O)CF
reaction energy: 16 ± 1 kJ/mol

reactant: F.[O-]C1CO1
product: C=C([O-])O.F
reaction energy: -101 ± 1 kJ/mol

---

reactant: ClC1=[C-]C1.F
product: FC1C[C-]1Cl
reaction energy: 3 ± 2 kJ/mol

reactant: ClC1=[C-]C1.F
product: FC/C=[C-]/Cl
reaction energy: -60 ± 2 kJ/mol

reactant: ClC1=[C-]C1.F
product: C#CCF.[Cl-]
reaction energy: -157 ± 2 kJ/mol

---

reactant: C=[N+]([O-])[O-].N#CCCN=C=O
product: N#CCC/N=C(/[O-])C[N+](=O)[O-]
reaction energy: -24 ± 3 kJ/mol

reactant: C=[N+]([O-])[O-].N#CCCN=C=O
product: O=[N+]([O-])CC1=NC([O-])=NCC1
reaction energy: 7 ± 3 kJ/mol